Loss of ammonia: 12 computed examples (gas phase, no zero-point energy; closed-shell steps only; from a machine-learned potential)

barrier in kJ/mol
CC(=C(O)O)C(C)N → C/C=C(\C)C(=O)O.N: 77 ± 2
CNCC(N)(O)O → CNCC(=O)O.N: 153 ± 2
CCOC(N)(O)/C=C(/C)C=S → CCOC(=O)/C=C(/C)C=S.N: 154 ± 3
CCOC(N)(O)F → CCOC(=O)F.N: 165 ± 2
CC#CC(N)O → CC#CC=O.N: 175 ± 2
CC1(N)CC(=O)N1 → CC1=NC(=O)C1.N: 224 ± 2
CC(C)(N)N → CC(C)=N.N: 243 ± 1
CC/C(=C/C(=N)N)COC → CC/C(=C/C#N)COC.N: 276 ± 3
CCO[C@H]1C(CF)=C[C@@]1(C)N → CCOC1C(C)=C/C1=C/F.N: 285 ± 3
CNCCN(C)N → C=NCCNC.N: 306 ± 2
NC1CCS1 → C1=CSC1.N: 306 ± 2
C[C@H](N)[C@H]1C[C@@H](O)CS1 → C/C=C1/CC(O)CS1.N: 321 ± 3